Computed reactions and their energies (electronic energies, gas phase; reactants and products apart)

Reactant: C/C=N/C(=O)F.NC1OC(=O)O1
Product: C[C@H]1N=C(F)O[C@@]2(O1)O[C@H](N)O2
Reaction energy: 5.8 ± 0.9 kcal/mol

Reactant: C/C=N/C(=O)F.NC1OC(=O)O1
Product: CC(/N=C(\O)F)C1(N)OC(=O)O1
Reaction energy: -11.7 ± 0.9 kcal/mol

Reactant: CNC1=NC1.O=C=C(Br)C=O
Product: CNC1=CN1C(O)C(Br)=C=O
Reaction energy: 24.7 ± 0.8 kcal/mol

Reactant: CNC1=NC1.O=C=C(Br)C=O
Product: C/N=C1/CN1C(=O)C(Br)C=O
Reaction energy: -26.1 ± 0.8 kcal/mol

Reactant: O[Si@H]1C(=C=S)[C@H]1Cl
Product: O[SiH](Cl)C=C=C=S
Reaction energy: -37.8 ± 0.5 kcal/mol

Reactant: O[Si@H]1C(=C=S)[C@H]1Cl
Product: O[SiH]1C=C1C(=S)Cl
Reaction energy: -1.4 ± 0.5 kcal/mol

Reactant: O[Si@H]1C(=C=S)[C@H]1Cl
Product: [OH+]=[Si-]C(Cl)C=C=S
Reaction energy: 4.5 ± 0.5 kcal/mol

Reactant: ONC1SC1(F)F
Product: O/N=C/C(F)(F)S
Reaction energy: -10.7 ± 0.5 kcal/mol

Reactant: ONC1SC1(F)F
Product: ONC(F)C(F)=S
Reaction energy: -3.5 ± 0.5 kcal/mol

Reactant: ONC1SC1(F)F
Product: [O-]/[NH+]=C/C(F)(F)S
Reaction energy: 0.4 ± 0.5 kcal/mol

Reactant: ONC1SC1(F)F
Product: N=CC(F)(F)SO
Reaction energy: -27.4 ± 0.5 kcal/mol

Reactant: ONC1SC1(F)F
Product: OC(F)(F)C1NS1
Reaction energy: -36.4 ± 0.5 kcal/mol

Reactant: ONC1SC1(F)F
Product: N=C1SC1(F)F.O
Reaction energy: -17.4 ± 0.5 kcal/mol

Reactant: C#CN(S)OCSC
Product: C=C=NS.CSC=O
Reaction energy: -54.3 ± 0.6 kcal/mol

Reactant: C#CN(S)OCSC
Product: C=O.CSC=C=NS
Reaction energy: -38.7 ± 0.6 kcal/mol

Reactant: C#CN(S)OCSC
Product: C#CN=S.CSCO
Reaction energy: -9.5 ± 2.1 kcal/mol

Reactant: CC(=O)/C(=C\O)CF
Product: C/C(O)=C(/C=O)CF
Reaction energy: 1.2 ± 0.6 kcal/mol

Reactant: CC(=O)/C(=C\O)CF
Product: CC1=C(CF)C(O)O1
Reaction energy: 30.8 ± 0.6 kcal/mol

Reactant: CC(=O)/C(=C\O)CF
Product: C=C(C(C)=O)C(O)F
Reaction energy: 3.4 ± 0.6 kcal/mol

Reactant: CC(=O)/C(=C\O)CF
Product: C.O=C=C(C=O)CF
Reaction energy: 25.8 ± 0.6 kcal/mol

Reactant: CC(=O)/C(=C\O)CF
Product: C=C(O)/C(=C\O)CF
Reaction energy: 17.1 ± 0.6 kcal/mol

Reactant: CC(=O)/C(=C\O)CF
Product: C=C(O)C(C=O)CF
Reaction energy: 17.5 ± 0.6 kcal/mol

Reactant: CC(=O)/C(=C\O)CF
Product: C[C@]1(O)/C(=C/F)[C@@H]1O
Reaction energy: 50.0 ± 0.6 kcal/mol

Reactant: CC(=O)/C(=C\O)CF
Product: O=C1CC1(CO)CF
Reaction energy: 40.0 ± 0.6 kcal/mol